Calculated barriers (gas phase, electronic energies; from a machine-learned potential, ±0.6 kcal/mol)

# CCC(F)(CO)NC
- CC/C(CO)=N\C.F: Ea = 23.8 kcal/mol
- C/C=C(\CO)NC.F: Ea = 40.1 kcal/mol
- CC/C(=C/O)NC.F: Ea = 41.3 kcal/mol
- CCC(=N)CO.CF: Ea = 96.8 kcal/mol
- C=O.CCC(F)NC: Ea = 107.0 kcal/mol
- C/N=C(\F)CO.CC: Ea = 109.6 kcal/mol